Computed reactions and their energies (gas phase, no zero-point energy; reactants and products apart; closed-shell steps only)

Reactions of C=CO.CC(=O)NCS

| product | reaction energy (kcal/mol) | kind |
|---|---|---|
| CC(O)(CC=O)NCS | -3.7 ± 0.6 | addition |
| C=COC(C)(O)NCS | 7.9 ± 0.6 | addition |
| CC(=O)N(CS)C(C)O | -20.7 ± 0.6 | addition |
| CC(=O)NCC(O)CS | -24.6 ± 0.6 |  |
| C[C@H]1NCSC[C@H](O)O1 | -5.5 ± 0.6 |  |

---

Reactions of C=CO.SCOc1ccccc1

| product | reaction energy (kcal/mol) | kind |
|---|---|---|
| O[C@H]1C[C@H]2C=C[C@@H]1C(OCS)=C2 | 2.2 ± 0.8 | [4+2] cycloaddition |
| O=CCC1C=C(OCS)C=CC1 | 1.4 ± 0.8 | addition |
| O=CCC1(OCS)C=CC=CC1 | 4.1 ± 0.8 | addition |
| C=COC1C=C(OCS)C=CC1 | 18.4 ± 0.8 | addition |
| O/C=C\[C@@H]1C=C[C@@H](OCS)C=C1 | 14.5 ± 0.8 | addition |

---

Reactions of C=CO.CCCS

| product | reaction energy (kcal/mol) | kind |
|---|---|---|
| CCCSC(C)O | -23.0 ± 0.5 | addition |
| CCCSCCO | -20.3 ± 0.5 | addition |
| CCCCC(O)S | -22.8 ± 0.5 |  |
| C[C@H](O)[C@H](C)CS | -24.0 ± 0.5 | addition |

---

Reactions of C=CO.N#CCCS

| product | reaction energy (kcal/mol) | kind |
|---|---|---|
| N=C(CC=O)CCS | -13.7 ± 0.6 | addition |
| CC(O)N=C=CCS | 4.6 ± 0.6 | addition |
| CC(O)SCCC#N | -20.4 ± 0.6 | addition |
| O=CC/N=C/CCS | -5.3 ± 0.6 | addition |
| OCCN=C=CCS | 10.0 ± 0.6 | addition |
| OC1CC(CCS)=N1 | -0.6 ± 0.6 | [2+2] cycloaddition |

---

Reactions of C=CO.SCc1ccncc1

| product | reaction energy (kcal/mol) | kind |
|---|---|---|
| O=CCC1C=C(CS)C=CN1 | -1.1 ± 0.8 | addition |
| O=CCC1CC(CS)=CC=N1 | -2.1 ± 0.8 | addition |
| C[C@H](O)[C@@H]1C=NC=C/C1=C\S | 4.2 ± 0.8 | addition |
| O=CCC1(CS)C=CN=CC1 | 2.0 ± 0.8 | addition |
| O=CC[C@H]1C=NC=C[C@@H]1CS | 2.2 ± 0.8 | addition |
| OC1CN2C=CC1(CS)C=C2 | 15.9 ± 0.8 | [4+2] cycloaddition |

---

Reactions of C=CCCS.C=CO

| product | reaction energy (kcal/mol) | kind |
|---|---|---|
| CC(CC=O)CCS | -32.7 ± 0.6 | addition |
| O=CCCCCCS | -31.8 ± 0.6 | addition |
| OCCC/C=C/CS | -21.6 ± 0.6 | addition |
| C=COCCCCS | -15.7 ± 0.6 | addition |

---

Reactions of NCCS.O

| product | reaction energy (kcal/mol) | kind |
|---|---|---|
| N=CCS.O.[H][H] | 30.3 ± 0.3 | loss of hydrogen |

---

Reactions of CC#CCS.O

| product | reaction energy (kcal/mol) | kind |
|---|---|---|
| C/C(O)=C\CS | -28.6 ± 0.4 | addition |

---

Reactions of C=CCS.O

| product | reaction energy (kcal/mol) | kind |
|---|---|---|
| CC(O)CS | -17.1 ± 0.3 | addition |
| OCCCS | -12.1 ± 0.3 | addition |

---

Reactions of O.O=C(O)CS

| product | reaction energy (kcal/mol) | kind |
|---|---|---|
| OC(O)(O)CS | -1.4 ± 0.4 | addition |
| CS.O=C(O)O | -3.9 ± 0.4 |  |